Lowest calculated barriers found (gas phase, electronic energies; products apart; machine-learned potential)

C=C=C/N=N/CC

| product | barrier (kJ/mol) | reaction energy (kJ/mol) | kind |
|---|---|---|---|
| C=C1C=NN1CC | 124 ± 2 | -16 ± 2 | ring closure (ring of 4) |
| C=C=C=NNCC | 252 ± 2 | +41 ± 2 | [1,3] hydrogen shift |
| C=C=CN/N=C/C | 276 ± 2 | -1 ± 2 | [1,3] hydrogen shift |
| C#C[CH-]/[NH+]=N/CC | 302 ± 2 | +79 ± 2 | [1,4] hydrogen shift |
| C=C/C=N/N1CC1 | 385 ± 9 | -9 ± 2 |  |

* * *

C[C@]1(N)CC(O)(O)[C@@H]1N

| product | barrier (kJ/mol) | reaction energy (kJ/mol) | kind |
|---|---|---|---|
| C[C@]1(N)CC(=O)[C@@H]1N.O | 206 ± 3 | +41 ± 3 | loss of water |
| CC(C)(N)C(N)C(=O)O | 288 ± 3 | -99 ± 3 |  |
| CC1=C(N)C(O)(O)C1.N | 306 ± 3 | +78 ± 3 | loss of ammonia |
| CC(=N)C(N)C(C)(O)O | 362 ± 3 | -43 ± 3 |  |